Calculated reactions, lowest barriers found (gas phase, no zero-point energy; reactants and products apart; closed-shell steps only; machine-learned potential)

reactant: CCPC.C[C@]12B[C@H]1O2
product: CCPCBC1(C)CO1
barrier: 110 ± 3 kJ/mol
reaction energy: -185 ± 3 kJ/mol

reactant: CCPC.C[C@]12B[C@H]1O2
product: CPCCC1(C)[BH-]=C[OH+]1
barrier: 240 ± 3 kJ/mol
reaction energy: -22 ± 3 kJ/mol

reactant: C/C=C/[C@H]1C[C@H]1c1cccs1
product: C=C(C/C=C/C)c1cccs1
barrier: 268 ± 9 kJ/mol
reaction energy: -30 ± 3 kJ/mol

reactant: C/C=C/[C@H]1C[C@H]1c1cccs1
product: C=C(/C=C/C)Cc1cccs1
barrier: 273 ± 9 kJ/mol
reaction energy: -37 ± 3 kJ/mol

reactant: C/C=C/[C@H]1C[C@H]1c1cccs1
product: C/C=C/C=C(/C)c1cccs1
barrier: 278 ± 9 kJ/mol
reaction energy: -53 ± 3 kJ/mol

reactant: C/C=C/[C@H]1C[C@H]1c1cccs1
product: CC[C@@H]1[C@H]2C[C@@]12c1cccs1
barrier: 454 ± 3 kJ/mol
reaction energy: +70 ± 3 kJ/mol

reactant: C[Si](C)(C)/C=C/[C@H]1C[C@@H]1C(F)F
product: C=C(/C=C\C[Si](C)(C)C)C(F)F
barrier: 258 ± 9 kJ/mol
reaction energy: -22 ± 4 kJ/mol

reactant: C[Si](C)(C)/C=C/[C@H]1C[C@@H]1C(F)F
product: C[Si](C)(C)C/C=C/CC=C(F)F
barrier: 291 ± 4 kJ/mol
reaction energy: 0 ± 4 kJ/mol

reactant: C[Si](C)(C)/C=C/[C@H]1C[C@@H]1C(F)F
product: C[Si](C)(C)C/C=C\C=C\C(F)F
barrier: 327 ± 4 kJ/mol
reaction energy: -36 ± 4 kJ/mol

reactant: C=C=C=CC(=N)OC
product: C=C=C=CC#N.CO
barrier: 276 ± 2 kJ/mol
reaction energy: +66 ± 2 kJ/mol

reactant: C/C(N)=C(/O)S.OCCC(=S)Cl
product: C[C@](N)(S[C@H](Cl)CCO)C(=O)S
barrier: 52 ± 4 kJ/mol
reaction energy: -127 ± 4 kJ/mol

reactant: C/C(N)=C(/O)S.OCCC(=S)Cl
product: C[C@](N)(S/C(Cl)=C/CO)[C@@H](O)S
barrier: 99 ± 4 kJ/mol
reaction energy: -50 ± 4 kJ/mol

reactant: [BH3-][N+](C)(C)/C=C/C(C)C
product: BN(C)C.C=CC(C)C
barrier: 248 ± 3 kJ/mol
reaction energy: -52 ± 3 kJ/mol

reactant: [BH3-][N+](C)(C)/C=C/C(C)C
product: BN(C)/C=C/C(C)C.C
barrier: 323 ± 3 kJ/mol
reaction energy: -90 ± 3 kJ/mol